Computed reactions, easiest found (gas phase, no zero-point energy; products apart, ions in contact; closed-shell steps only; machine-learned potential)

reaction, barrier, reaction energy (kJ/mol)
CC(Cl)N(N)O>>CC(Cl)N=N.O,166 ± 2,-60 ± 2
CC(Cl)N(N)O>>CC(Cl)N=[NH2+].[OH-],173 ± 2,117 ± 2
CC(Cl)N(N)O>>CC(Cl)N=O.N,183 ± 2,34 ± 2
CC(Cl)N(N)O>>C/C(Cl)=N/N.O,188 ± 2,-111 ± 2
CC(Cl)N(N)O>>C/C(Cl)=N\N.O,216 ± 2,-85 ± 2
CC[C@@H]1C=C[C@@H](NC(C)=O)C=C1>>CC[C@H]1C=C[C@H]2C[C@@H]1OC(C)=N2,340 ± 4,14 ± 4
S=CC1(Cl)CCCOO1>>Cl.S=CC1=CCCOO1,179 ± 3,60 ± 3
S=CC1(Cl)CCCOO1>>C=CCOO/C(Cl)=C\S,251 ± 3,101 ± 3
S=CC1(Cl)CCCOO1>>O[C@H]1CC[C@@](Cl)(C=S)O1,264 ± 3,-266 ± 3
C=C[C@@H]1C=C[C@H](C#N)C=C1>>C=CC1=C[C@H]2[C@@H](C#N)[C@H]2C1,241 ± 3,7 ± 3
C=C[C@@H]1C=C[C@H](C#N)C=C1>>C=C[C@H]1[C@H]2C=C(C#N)C[C@@H]12,253 ± 3,28 ± 3
NC[C@@H]1C=C[C@@H](C(F)(F)F)C=C1>>C=N.FC(F)(F)C1C=CC=CC1,204 ± 4,94 ± 4
NC[C@@H]1C=C[C@@H](C(F)(F)F)C=C1>>NC[C@H]1[C@@H]2C=C(C(F)(F)F)C[C@@H]21,289 ± 4,49 ± 4
NC[C@@H]1C=C[C@@H](C(F)(F)F)C=C1>>FC(F)(F)[C@H]1C=C[C@@H]2CN[C@@H]2C1,312 ± 4,31 ± 4
NC[C@@H]1C=C[C@@H](C(F)(F)F)C=C1>>C=N.FC(F)(F)C1C=CCC=C1,420 ± 4,97 ± 4
CC/C=C(F)\C=C(/C)N>>C=C(N)/C=C(/F)CCC,163 ± 3,6 ± 3
CC/C=C(F)\C=C(/C)N>>C/C=C\C(F)=C/C(C)N,208 ± 3,30 ± 3
CC/C=C(F)\C=C(/C)N>>CC/C=C(/F)CC(C)=N,255 ± 3,-3 ± 3
CC/C=C(F)\C=C(/C)N>>CC/C=C(/F)[C@H]1C[C@H]1N,328 ± 3,67 ± 3